Ring opening: 15 computed examples (gas phase, electronic energies; closed-shell steps only)

barrier, reaction energy in eV
CO[C@@H]1CC2=NO[C@H]21 | COC1C=C(N=O)C1 | 1.28 ± 0.02 | -0.74 ± 0.09
C=C[C@@H]1C(=S)N[C@@H]1C | C=C/C=C([S-])/[NH+]=C\C | 1.80 ± 0.02 | +0.97 ± 0.02
CC1=C(N)C(=O)NCC1 | C=[NH+]/C([O-])=C(\N)C(=C)C | 3.58 ± 0.09 | +2.41 ± 0.03
ClC1=NNN1Cl | N=N/C(Cl)=N/Cl | 0.71 ± 0.02 | -1.00 ± 0.02
CCC1(SC)CN1 | [CH2-]/[NH+]=C(\CC)SC | 1.98 ± 0.02 | +0.81 ± 0.02
C=NC1(C)CN=C1C | C=N/C(C)=C(\C)N=C | 1.64 ± 0.02 | +0.02 ± 0.03
CC1=C(Cl)NO1 | CC(=O)C(=N)Cl | 0.80 ± 0.09 | -2.85 ± 0.02
C=C(N)[C@@H]1N[C@H]1F | C=C(N)[CH-]/[NH+]=C/F | 1.64 ± 0.02 | +1.01 ± 0.02
C#COC(=C=C)C1NO1 | C#COC(=C=C)/C=[NH+]/[O-] | 1.60 ± 0.09 | -0.43 ± 0.03
CN1C=C=NC1 | C=[N+](C)[CH-]C#N | 0.70 ± 0.02 | -1.50 ± 0.02
CC1=C(C=C=O)OC1 | C=C(C)C(=O)C=C=O | 1.08 ± 0.01 | -1.36 ± 0.01
C=C[C@@H]1C(=S)N[C@@H]1C | C=C/C=C([S-])\[NH+]=C\C | 1.88 ± 0.03 | +1.06 ± 0.02
CC1=CCN1C(=O)ON=S | C=C/C(C)=N\C(=O)ON=S | 1.75 ± 0.03 | -0.46 ± 0.03
COC(O)C1=CCN1 | C=CC(=N)C(O)OC | 1.30 ± 0.02 | -0.81 ± 0.02
CCC1=C(C)NO1 | CCC(=O)C(C)=N | 0.82 ± 0.02 | -2.69 ± 0.02